Easiest reactions found, calculated (gas phase, electronic energies; products apart, ions in contact; from a machine-learned potential, ±2 kJ/mol)

C[C@@H](N)[C@]1(Br)OC1=O
- CC(N)C(=O)Br.[C-]#[O+]: ΔE = -99 kJ/mol, activation energy 75 kJ/mol  (retro-[2+1] cycloaddition)

* * *

CC(=O)OCC(C)(N)[O-]
- C=C([O-])OCC(C)(N)O: ΔE = -26 kJ/mol, activation energy 65 kJ/mol  ([1,6] hydrogen shift)
- CC(=O)[O-].CC1(N)CO1: ΔE = 1 kJ/mol, activation energy 67 kJ/mol
- C.CC(=O)OCC(=N)[O-]: ΔE = -59 kJ/mol, activation energy 157 kJ/mol  (loss of methane)
- CC(=O)O[CH-]C(C)(N)O: ΔE = 106 kJ/mol, activation energy 175 kJ/mol  ([1,3] hydrogen shift)
- [CH2-]C(N)(O)COC(C)=O: ΔE = 116 kJ/mol, activation energy 180 kJ/mol  ([1,3] hydrogen shift)

* * *

CP(C)CC(C)(N)[O-]
- [CH2-]P(C)CC(C)(N)O: ΔE = 42 kJ/mol, activation energy 53 kJ/mol  ([1,5] hydrogen shift)
- CC(N)=O.[CH2-]P(C)C: ΔE = 5 kJ/mol, activation energy 113 kJ/mol  (dissociation)
- CP(C)[CH-]C(C)(N)O: ΔE = 67 kJ/mol, activation energy 154 kJ/mol  ([1,3] hydrogen shift)
- C=C(C)N.CP(C)[O-]: ΔE = -89 kJ/mol, activation energy 178 kJ/mol
- [CH2-]C(N)(O)CP(C)C: ΔE = 134 kJ/mol, activation energy 195 kJ/mol  ([1,3] hydrogen shift)